Calculated reaction energies (gas phase, no zero-point energy; products apart; closed-shell steps only; ±0.6 kcal/mol)

From C[C@@H](P)[C@]1(OF)OCCCS1
1. C[C@@H](P)[C@]1(F)OCCCSO1; ΔE -69.7 kcal/mol
2. C/C(P)=C1\OCCCS1.OF; ΔE 24.2 kcal/mol

From CC(=O)N[C@@H]1O[C@H]1S
1. CC(=N)OC(S)C=O; ΔE -1.2 kcal/mol
2. CC(=O)/N=C/C(O)S; ΔE -7.3 kcal/mol
3. CC(=O)NC(O)C=S; ΔE -16.4 kcal/mol
4. CC(=O)OC(S)C=N; ΔE -11.4 kcal/mol
5. CC(=N)O.[O-]C=C=[SH+]; ΔE 53.6 kcal/mol
6. C=C(O)N[C@@H]1O[C@H]1S; ΔE 25.5 kcal/mol

From C=CC[C@@H]1O[C@@H]1CC#N
1. C=CCCC(=O)CC#N; ΔE -24.8 kcal/mol